Calculated barriers (electronic energies, gas phase; closed-shell steps only; ±0.8 kcal/mol)

# CS(=O)(=O)C(O)CC(F)(F)F

| product | barrier (kcal/mol) |
|---|---|
| C=S(=O)(O)C(O)CC(F)(F)F | 64.1 |
| CS(=O)(O)=C(O)CC(F)(F)F | 66.2 |
| CS(=O)(=O)/C=C/C(F)(F)F.O | 74.7 |
| CS(=O)(=O)C(O)C=C(F)F.F | 76.9 |